Calculated barriers (electronic energies, gas phase; relative to separate molecules; closed-shell steps only)

O[C@]12O[C@H]1N2OP

| product | barrier (kcal/mol) |
|---|---|
| O=C/C(O)=N/OP | 3.5 ± 0.5 |
| O=C(O)/C=N\OP | 13.8 ± 0.5 |

* * *

C/C=C/C(=N)S.FP1CN1

| product | barrier (kcal/mol) |
|---|---|
| C[C@H](/C=C(\N)S)[C@H]1NP1F | 46.9 ± 0.8 |
| CCC(C(=N)S)N1CP1F | 58.8 ± 0.7 |

* * *

COc1ccc(/C=C/Br)cc1

| product | barrier (kcal/mol) |
|---|---|
| Br/C=C/c1ccccc1.C=O | 107.9 ± 0.8 |

* * *

C=C(Cl)S/C=C\C

| product | barrier (kcal/mol) |
|---|---|
| C=C[C@H]1S[C@]1(C)Cl | 44.3 ± 0.6 |
| C=CC=S.C=CCl | 54.6 ± 0.5 |
| C#CS/C=C\C.Cl | 57.6 ± 0.5 |
| C[C@H]1C[C@@]2(Cl)S[C@@H]12 | 59.8 ± 2.1 |
| C#CCl.CCC=S | 69.7 ± 0.5 |

* * *

C=C1CSC(CO)N(C)C1

| product | barrier (kcal/mol) |
|---|---|
| C=C(C)CN(C)C(=S)CO | 50.8 ± 0.7 |
| C=C(C[S-])C[NH+](C)/C=C/O | 76.9 ± 0.7 |
| C=C1CS[C-](CO)[NH+](C)C1 | 77.7 ± 0.7 |
| C=C1CSC(=C)N(C)C1.O | 77.9 ± 0.7 |
| CN1C[C@]2(C)CS[C@H]1[C@H]2O | 90.3 ± 0.7 |

* * *

C=NCN(CC)CC

| product | barrier (kcal/mol) |
|---|---|
| C/C=N\CC.C=NC | 41.1 ± 0.6 |
| C=C.C=NCNCC | 70.8 ± 0.6 |
| C=NCC.C=NCC | 81.8 ± 0.6 |

* * *

CCCSCC(F)CC

| product | barrier (kcal/mol) |
|---|---|
| CC/C=C/SCCC.F | 60.2 ± 0.6 |
| CC/C=C\SCCC.F | 60.3 ± 0.6 |
| C/C=C/CSCCC.F | 64.0 ± 0.6 |
| C=CC.CCC(F)CS | 72.0 ± 0.7 |

* * *

CC(/N=C\SCl)C(N)N

| product | barrier (kcal/mol) |
|---|---|
| C[C@H]1N=CSN[C@@H]1N.Cl | 37.5 ± 0.6 |
| C/C=N/C=S.NC=[NH2+].[Cl-] | 40.6 ± 0.6 |
| CC(C=N)/N=C\SCl.N | 66.9 ± 0.6 |
| CC(N=C=S)C(N)N.Cl | 70.0 ± 2.1 |